Computed reactions and barriers (electronic energies, gas phase; products apart; closed-shell steps only)

reactant: ClP[C@]12P[C@H]1C[C@H:2]([SH:1])[O:3]2
product: ClP[C@]1([OH:3])P[C@H]1C[CH:2]=[S:1]
bonds: broken S1-H4, C2-O3; formed O3-H4
barrier: 42.2 ± 0.6 kcal/mol
reaction energy: +8.0 ± 0.6 kcal/mol

reactant: S[C@H]1C[C@@H:1]2[PH:2][C@:3]2(PCl)O1
product: SC1C[C:1]([PH2:2])=[C:3](PCl)O1
bonds: broken C1-H4, P2-C3; formed P2-H4
barrier: 47.7 ± 2.1 kcal/mol
reaction energy: -1.3 ± 0.6 kcal/mol

reactant: S[C@H]1C[C@@H]2[PH:1][C@:2]2(PCl)[O:3]1
product: S[C@@H](C[C@@H]1[P:1]=[C:2]1PCl)[OH:3]
bonds: broken P1-H4, C2-O3; formed O3-H4
barrier: 52.9 ± 0.6 kcal/mol
reaction energy: +12.7 ± 0.6 kcal/mol

reactant: S[C@H]1C[C@@H]2P[C@:1]2([PH:2]Cl)[O:3]1
product: S[C@@H](C[C@@H]1P/[C:1]1=[P:2]\Cl)[OH:3]
bonds: broken C1-O3, P2-H4; formed O3-H4
barrier: 54.7 ± 0.6 kcal/mol
reaction energy: +5.2 ± 0.6 kcal/mol

reactant: S[C@@H]1C[C@H:1]2P[C@@:2]2([PH:3]Cl)O1
product: SC1C[CH2:1]P/[C:2](=[P:3]/Cl)O1
bonds: broken C1-C2, P3-H4; formed C1-H4
barrier: 85.1 ± 0.7 kcal/mol
reaction energy: -8.7 ± 0.6 kcal/mol

reactant: S[C@@H]1C[C@H:1]2[PH:2][C@@:3]2(PCl)O1
product: SC1C[CH2:1][P:2]=[C:3](PCl)O1
bonds: broken C1-C3, P2-H4; formed C1-H4
barrier: 88.2 ± 2.1 kcal/mol
reaction energy: -8.4 ± 0.6 kcal/mol

reactant: C[C@]1(F)C[NH:1][C@H:2]([OH:3])O[C@@H]1Cl
product: C[C@](F)(C[NH2:1])[C@@H](Cl)O[CH:2]=[O:3]
bonds: broken N1-C2, O3-H4; formed N1-H4
barrier: 43.2 ± 0.7 kcal/mol
reaction energy: +0.8 ± 0.7 kcal/mol

reactant: O[C@H]1NC[C@:2]([CH3:1])([F:3])[C@@H](Cl)O1
product: O[C@H]1NC[C:2](=[CH2:1])[C@@H](Cl)O1.[FH:3]
bonds: broken C1-H4, C2-F3; formed F3-H4
barrier: 65.0 ± 0.7 kcal/mol
reaction energy: +21.3 ± 0.7 kcal/mol

reactant: C[C@@:1]1([F:2])[C@@H](Cl)O[C@@H](O)N[CH2:3]1
product: C[C:1]1=[CH:3]N[C@H](O)O[C@@H]1Cl.[FH:2]
bonds: broken C1-F2, C3-H4; formed F2-H4
barrier: 66.6 ± 0.7 kcal/mol
reaction energy: +10.6 ± 0.7 kcal/mol

reactant: C[C@:1]1([F:2])CN[C@H](O)O[C@@H:3]1Cl
product: C[C:1]1=[C:3](Cl)OC(O)NC1.[FH:2]
bonds: broken C1-F2, C3-H4; formed F2-H4
barrier: 71.1 ± 0.7 kcal/mol
reaction energy: +15.2 ± 0.7 kcal/mol

reactant: C[C@]1(F)CN[C@H:1](O)[O:2][C@@H:3]1Cl
product: CC(F)(CN[C:1](O)=[O:2])[CH2:3]Cl
bonds: broken C1-H4, O2-C3; formed C3-H4
barrier: 98.0 ± 0.7 kcal/mol
reaction energy: -26.3 ± 0.7 kcal/mol

reactant: CS[C:1]#C[CH2:2][CH2:3][NH2:4]
product: CS[CH:1]=C=[CH2:2].[CH2:3]=[NH:4]
bonds: broken C2-C3, N4-H5; formed C1-H5
barrier: 50.7 ± 0.5 kcal/mol
reaction energy: +23.2 ± 0.5 kcal/mol

reactant: CSC#C[CH2:1][CH2:2][NH2:3]
product: CSC#C[CH:1]=[CH2:2].[NH3:3]
bonds: broken C1-H4, C2-N3; formed N3-H4
barrier: 61.4 ± 0.5 kcal/mol
reaction energy: +13.4 ± 0.5 kcal/mol

reactant: NCC[C:3]#C[S:2][CH3:1]
product: NCC[C:3](=C=[S:2])[CH3:1]
bonds: broken C1-S2; formed C1-C3
barrier: 63.4 ± 2.1 kcal/mol
reaction energy: -13.7 ± 0.5 kcal/mol

reactant: CS[C:1]#C[CH2:2][CH2:3]N
product: CS[C:1](=C=[CH2:2])[CH2:3]N
bonds: broken C2-C3; formed C1-C3
barrier: 65.6 ± 0.5 kcal/mol
reaction energy: +0.2 ± 0.5 kcal/mol

reactant: CS[C:1]#[C:2]CC[NH2:3]
product: CS[C:1]1=[CH:2]CC[NH:3]1
bonds: broken N3-H4; formed C1-N3, C2-H4
barrier: 84.3 ± 0.5 kcal/mol
reaction energy: -26.5 ± 0.5 kcal/mol

reactant: C[C@@H](O)[C@H](C)O[C@@H](C)C(=[CH2:1])[OH:2]
product: C[C@@H](O)[C@H](C)O[C@@H](C)C([CH3:1])=[O:2]
bonds: broken O2-H3; formed C1-H3
barrier: 58.0 ± 0.5 kcal/mol
reaction energy: -10.8 ± 0.4 kcal/mol

reactant: C=C(O)[C@H](C)O[C@@H](C)[C@@H:1]([CH3:2])[OH:3]
product: C=C(O)[C@H](C)O[C@@H](C)[CH:1]=[CH2:2].[OH2:3]
bonds: broken C1-O3, C2-H4; formed O3-H4
barrier: 72.3 ± 0.5 kcal/mol
reaction energy: +16.1 ± 0.4 kcal/mol

reactant: C=C(O)[C@H](C)O[C@@H:1](C)[C@@H:2](C)[OH:3]
product: C=C(O)C(C)O/[C:1](C)=[CH:2]\C.[OH2:3]
bonds: broken C1-H4, C2-O3; formed O3-H4
barrier: 77.3 ± 0.4 kcal/mol
reaction energy: +13.3 ± 0.4 kcal/mol

reactant: C=C(O)[C@@H](C)O[C@H](C)[C@H:1]([CH3:2])[OH:3]
product: C=C(O)[C@@H](C)O[C@H](C)[CH:1]=[O:3].[CH4:2]
bonds: broken C1-C2, O3-H4; formed C2-H4
barrier: 91.3 ± 0.5 kcal/mol
reaction energy: +13.1 ± 0.5 kcal/mol

reactant: C=C(O)[C@@H](C)O[C@H:1](C)[C@H:2](C)[OH:3]
product: C=C(O)C(C)O[CH2:1]C.C[CH:2]=[O:3]
bonds: broken C1-C2, O3-H4; formed C1-H4
barrier: 94.5 ± 0.4 kcal/mol
reaction energy: +15.2 ± 0.4 kcal/mol

reactant: C=[C:1]([OH:2])[C@@H:3](C)O[C@H](C)[C@H](C)O
product: C=[C:1]=[O:2].C[C@@H](O[CH2:3]C)[C@H](C)O
bonds: broken C1-C3, O2-H4; formed C3-H4
barrier: 107.0 ± 0.5 kcal/mol
reaction energy: +18.4 ± 0.5 kcal/mol

reactant: C[C@]1(F)CC[CH2:1][C@@H:2]1[Cl:3]
product: CC1(F)CC[CH:1]=[CH:2]1.[ClH:3]
bonds: broken C1-H4, C2-Cl3; formed Cl3-H4
barrier: 57.1 ± 0.6 kcal/mol
reaction energy: +18.3 ± 0.6 kcal/mol

reactant: Cl[C@H]1CCC[C@:2]1([CH3:1])[F:3]
product: ClC1CCC[C:2]1=[CH2:1].[FH:3]
bonds: broken C1-H4, C2-F3; formed F3-H4
barrier: 57.5 ± 0.6 kcal/mol
reaction energy: +18.4 ± 0.6 kcal/mol

reactant: C[C@:1]1([F:2])CCC[C@@H:3]1Cl
product: C[C:1]1=[C:3](Cl)CCC1.[FH:2]
bonds: broken C1-F2, C3-H4; formed F2-H4
barrier: 58.2 ± 0.6 kcal/mol
reaction energy: +13.7 ± 0.6 kcal/mol

reactant: C=[C:1]=C1[C@@H:2](C)[C@H:3]1N=[S:4]
product: C=[c:1]1/c(=[CH:2]\C)[cH:3]n[s:4]1
bonds: broken C2-C3; formed C1-S4
barrier: 13.0 ± 2.1 kcal/mol
reaction energy: -71.9 ± 2.1 kcal/mol

reactant: C=C=C1[C@@H:1]([CH3:2])[C@H:3]1N=[S:4]
product: C=C=C([CH:1]=[CH2:2])/[CH:3]=N/[SH:4]
bonds: broken C1-C3, C2-H5; formed S4-H5
barrier: 28.2 ± 2.1 kcal/mol
reaction energy: -32.8 ± 2.1 kcal/mol

reactant: S=N[C@H]1[C:2](=C=[CH2:1])[C@H:3]1[CH3:4]
product: S=NC([C:2]#C[CH3:1])[CH:3]=[CH2:4]
bonds: broken C2-C3, C4-H5; formed C1-H5
barrier: 46.2 ± 2.1 kcal/mol
reaction energy: -10.6 ± 2.1 kcal/mol

reactant: C=C(CO)[C:1](C)([OH:2])[OH:3]
product: C=C(CO)[C:1](C)=[O:2].[OH2:3]
bonds: broken C1-O3, O2-H4; formed O3-H4
barrier: 44.0 ± 0.3 kcal/mol
reaction energy: +5.3 ± 0.3 kcal/mol

reactant: CC(O)([C:2](CO)=[CH2:1])[OH:3]
product: C[C@@]1(O)[C@@:2](CO)([CH3:1])[O:3]1
bonds: broken O3-H4; formed C1-H4, C2-O3
barrier: 65.2 ± 0.3 kcal/mol
reaction energy: +5.1 ± 0.3 kcal/mol

reactant: CC(O)(O)[C:2](C[OH:3])=[CH2:1]
product: CC(O)(O)[C:2]1([CH3:1])C[O:3]1
bonds: broken O3-H4; formed C1-H4, C2-O3
barrier: 65.7 ± 0.3 kcal/mol
reaction energy: +5.4 ± 0.3 kcal/mol

reactant: C=C(CO)[C:1](O)([CH3:2])[OH:3]
product: C=C(CO)[C:1](O)=[CH2:2].[OH2:3]
bonds: broken C1-O3, C2-H4; formed O3-H4
barrier: 71.9 ± 0.4 kcal/mol
reaction energy: +18.0 ± 0.3 kcal/mol

reactant: C=C(CO)[C:1](O)([CH3:2])[OH:3]
product: C=C(CO)[C:1](O)=[O:3].[CH4:2]
bonds: broken C1-C2, O3-H4; formed C2-H4
barrier: 81.0 ± 0.4 kcal/mol
reaction energy: -4.9 ± 0.3 kcal/mol

reactant: C=[C:1](CO)[C:2](C)(O)[OH:3]
product: C=[CH:1]CO.C[C:2](O)=[O:3]
bonds: broken C1-C2, O3-H4; formed C1-H4
barrier: 81.2 ± 0.3 kcal/mol
reaction energy: +0.8 ± 0.3 kcal/mol

reactant: N=[C:1]1[CH2:2][C@@H:3]2[C@@H](Cl)[C@:4]12S
product: N=[C:1]=[C:4](S)C(Cl)[CH:3]=[CH2:2]
bonds: broken C1-C2, C3-C4
barrier: 32.9 ± 0.6 kcal/mol
reaction energy: -2.6 ± 0.6 kcal/mol

reactant: N=C1C[C@@H:1]2[C@@H:2](Cl)[C@:3]12[SH:4]
product: N=C(C/[CH:1]=[CH:2]/Cl)[CH:3]=[S:4]
bonds: broken C1-C3, C2-C3, S4-H5; formed C3-H5
barrier: 59.1 ± 0.6 kcal/mol
reaction energy: -12.0 ± 0.6 kcal/mol

reactant: S[C@:3]12[C@H](Cl)[C@H]1C[C:2]2=[NH:1]
product: S[C@@H:3]1[C@H](Cl)[C@H]1C[C:2]#[N:1]
bonds: broken N1-H4, C2-C3; formed C3-H4
barrier: 81.3 ± 0.6 kcal/mol
reaction energy: -20.0 ± 0.6 kcal/mol

reactant: CC/[C:1](C1(C[SH:3])CC1)=[CH:2]/N
product: CC[C@@H:1]1C2(CC2)C[S:3][C@@H:2]1N
bonds: broken S3-H4; formed C1-H4, C2-S3
barrier: 41.9 ± 0.7 kcal/mol
reaction energy: -14.5 ± 0.7 kcal/mol

reactant: CC/C(=[CH:1]/N)[C:2]1([CH2:3][SH:4])CC1
product: CCC([CH2:1]N)=[C:2]1CC1.[CH2:3]=[S:4]
bonds: broken C2-C3, S4-H5; formed C1-H5
barrier: 55.1 ± 0.7 kcal/mol
reaction energy: +43.7 ± 0.7 kcal/mol

reactant: CC/C(=[CH:1]/N)[C:2]1(CS)[CH2:3][CH2:4]1
product: CC/C([CH2:1]N)=[C:2](\CS)[CH:4]=[CH2:3]
bonds: broken C2-C3, C4-H5; formed C1-H5
barrier: 56.6 ± 0.7 kcal/mol
reaction energy: 0.0 ± 0.7 kcal/mol

reactant: CC/C(=C/[NH2:1])[C:2]1([CH2:3]S)CC1
product: CCC(C=[NH:1])=[C:2]1CC1.S[CH3:3]
bonds: broken N1-H4, C2-C3; formed C3-H4
barrier: 74.4 ± 0.7 kcal/mol
reaction energy: +29.8 ± 0.7 kcal/mol

reactant: CC/C(=C/N)[C:1]1([CH2:2][SH:3])CC1
product: CC/C(=C/N)[CH:1]1CC1.[CH2:2]=[S:3]
bonds: broken C1-C2, S3-H4; formed C1-H4
barrier: 74.8 ± 0.7 kcal/mol
reaction energy: +29.0 ± 0.7 kcal/mol

reactant: FC1=[C:1](Br)[CH:2]1[SiH3]
product: F/C([C:1]Br)=[CH:2]/[SiH3]
bonds: broken C1-C2
barrier: 16.4 ± 0.4 kcal/mol
reaction energy: +10.4 ± 2.0 kcal/mol

reactant: F[C:1]1=C(Br)[CH:2]1[SiH3]
product: F[C:1]/C(Br)=[CH:2]\[SiH3]
bonds: broken C1-C2
barrier: 21.3 ± 0.4 kcal/mol
reaction energy: +7.8 ± 0.4 kcal/mol

reactant: F[C:1]1=[C:2]([Br:3])[CH:4]1[SiH3]
product: F[C:1](=[C:2]=[CH:4][SiH3])[Br:3]
bonds: broken C1-C4, C2-Br3; formed C1-Br3
barrier: 47.3 ± 2.0 kcal/mol
reaction energy: -25.4 ± 0.4 kcal/mol

reactant: [SiH3][CH:4]1[C:2]([F:1])=[C:3]1Br
product: [SiH3][CH:4]([F:1])[C:2]#[C:3]Br
bonds: broken F1-C2, C3-C4; formed F1-C4
barrier: 56.3 ± 2.0 kcal/mol
reaction energy: -16.8 ± 0.4 kcal/mol

reactant: N#CB1O[Si@@H]2[C@H:2]([CH2:1]1)[CH2:3]2
product: N#CB1O[SiH]([CH3:3])[CH:2]=[CH:1]1
bonds: broken C1-H4, C2-C3; formed C3-H4
barrier: 53.9 ± 0.6 kcal/mol
reaction energy: -29.0 ± 0.6 kcal/mol

reactant: CC(C(=[CH2:1])[NH2:2])[C:3](S)=[CH2:4]
product: C[C@H]1C(=[NH:2])[CH2:1][C@@:3]1(S)[CH3:4]
bonds: broken N2-H5; formed C1-C3, C4-H5
barrier: 55.5 ± 2.1 kcal/mol
reaction energy: +1.1 ± 0.6 kcal/mol

reactant: C=C(N)C(C)C(=[CH2:1])[SH:2]
product: C=C(N)C(C)C([CH3:1])=[S:2]
bonds: broken S2-H3; formed C1-H3
barrier: 56.1 ± 0.6 kcal/mol
reaction energy: -3.4 ± 0.6 kcal/mol

reactant: CC([C:2](N)=[CH2:1])[C:3](S)=[CH2:4]
product: C[C@H]1[C@@:2]2(N)[CH2:1][CH2:4][C@@:3]12S
bonds: formed C1-C4, C2-C3
barrier: 57.2 ± 0.6 kcal/mol
reaction energy: +15.1 ± 0.6 kcal/mol

reactant: CC([C:2](N)=[CH2:1])[C:3](S)=[CH2:4]
product: C[C@@H]1[C@@:2]2(N)[CH2:1][CH2:4][C@@:3]12S
bonds: formed C1-C4, C2-C3
barrier: 69.0 ± 2.1 kcal/mol
reaction energy: +15.9 ± 0.6 kcal/mol

reactant: CC(C(=[CH2:1])[NH2:2])[C:3](S)=[CH2:4]
product: C[C@@H]1C(=[NH:2])[CH2:1][CH2:4][C@H:3]1S
bonds: broken N2-H5; formed C1-C4, C3-H5
barrier: 76.8 ± 2.1 kcal/mol
reaction energy: -17.5 ± 0.6 kcal/mol

reactant: C=C(N)[CH:1](C)[C:2](=C)[SH:3]
product: C=C(N)[CH2:1]C.C=[C:2]=[S:3]
bonds: broken C1-C2, S3-H4; formed C1-H4
barrier: 77.5 ± 0.6 kcal/mol
reaction energy: +26.7 ± 0.6 kcal/mol